Easiest reactions found, calculated (gas phase, no zero-point energy; ±0.8 kcal/mol)

**CCO[C@@]1(Cl)C(=O)C(=O)[C@H]1N**
* CCO/C(Cl)=C(\O)C(=O)C=N, reaction energy 0.1 kcal/mol, barrier 37.3 kcal/mol
* CCOC(Cl)(C=N)C(=O)C=O, reaction energy 0.0 kcal/mol, barrier 64.8 kcal/mol